Loss of hydrogen, calculated (gas phase, electronic energies; products apart, ions in contact; closed-shell steps only; from a machine-learned potential)

reaction energy, barrier in eV
- O[C@@H](C[SiH3])[C@@H](O)C1CCC1 → O[C@H]1C[SiH2]O[C@H]1C1CCC1.[H][H]: -0.37 ± 0.03, 1.88 ± 0.03
- CC(C)(C)C=[OH+] → CC(C)(C)C#[O+].[H][H]: 0.72 ± 0.01, 3.54 ± 0.01
- OC(O)C(O)C[SiH3] → O=C(O)C(O)C[SiH3].[H][H]: 0.51 ± 0.02, 3.62 ± 0.02
- CC(C)C=[OH+] → CC(C)C#[O+].[H][H]: 0.81 ± 0.01, 3.63 ± 0.01
- OCC(O)COc1ccccc1 → O=CC(O)COc1ccccc1.[H][H]: 1.13 ± 0.02, 3.70 ± 0.02
- OCC(O)CBr → O=C(CO)CBr.[H][H]: 1.12 ± 0.02, 3.87 ± 0.02